Loss of hydrogen chloride, calculated (gas phase, no zero-point energy; products apart; closed-shell steps only; ±0.6 kcal/mol)

(barrier, reaction energy; kcal/mol)
COC(C)(Cl)PC → CO/C(C)=P/C.Cl: 28.9, 13.3
C=C1CCC(Cl)(CF)C1 → C=C1CC/C(=C\F)C1.Cl: 56.0, 21.4
C[C@@]1(Cl)CO[C@]1(N)[C@](F)(P)Cl → CC1=CO[C@]1(N)[C@](F)(P)Cl.Cl: 69.4, 22.0
O/C=N\C1=CCCC(Cl)C1 → Cl.O/C=N\C1=CCCC=C1: 56.1, 19.1
C=NC(C)(Cl)CCS → C=NC(=C)CCS.Cl: 37.8, 20.7
O=C(CCCl)CC(F)F → C=CC(=O)CC(F)F.Cl: 60.2, 17.8
C[C@@]1(CCl)CC[C@H](Cl)C1 → CC1(CCl)CC=CC1.Cl: 53.6, 18.4
C[C@@H]1SCCC[C@@]1(S)Cl → CC1SCCCC1=S.Cl: 45.3, 14.0
C=CC[C@@H](CC)[C@H](N)Cl → C=CCC(C=N)CC.Cl: 28.1, 17.7
OCS/C(O)=C/Cl → Cl.O=C=CSCO: 59.1, 11.6